Easiest reactions found, calculated (gas phase, electronic energies; reactants and products apart; closed-shell steps only)

**CCN1CCN(C)C1(C)C**
* C.C=C1N(C)CCN1CC, barrier 323 ± 3 kJ/mol   ΔE = 41 ± 3 kJ/mol  (loss of methane)


**BrC1=NOCN1.OC#CS**
* O=C=C(S)C1(Br)NCON1, barrier 7 ± 3 kJ/mol   ΔE = -192 ± 3 kJ/mol  (addition)
* SC#COC1(Br)NCON1, barrier 66 ± 3 kJ/mol   ΔE = -32 ± 3 kJ/mol  (addition)


**CS[SiH](F)C(C)=O**
* CS[C@@]1(C)O[Si@@H]1F, barrier 183 ± 2 kJ/mol   ΔE = 65 ± 2 kJ/mol
* CS[SiH](C)F.[C-]#[O+], barrier 213 ± 2 kJ/mol   ΔE = -31 ± 2 kJ/mol  (loss of carbon monoxide)
* C/[S+]=[Si-]/F.CC=O, barrier 231 ± 2 kJ/mol   ΔE = 125 ± 2 kJ/mol  (loss of acetaldehyde)
* C[S+]1[Si-](F)C1(C)O, barrier 235 ± 2 kJ/mol   ΔE = 146 ± 2 kJ/mol
* CS/[Si](F)=C(/C)O, barrier 236 ± 2 kJ/mol   ΔE = 137 ± 2 kJ/mol  ([1,3] hydrogen shift)
* C=C(O)[SiH](F)SC, barrier 277 ± 2 kJ/mol   ΔE = 22 ± 2 kJ/mol  ([1,3] hydrogen shift)
* CC(=O)[Si]1(F)CS1.[H][H], barrier 329 ± 2 kJ/mol   ΔE = 138 ± 2 kJ/mol  (loss of hydrogen)


**C=C(CN)CC(Cl)OC(=N)F**
* C=C(/C=C\Cl)CN.NC(=O)F, barrier 184 ± 3 kJ/mol   ΔE = -10 ± 3 kJ/mol
* C=C(/C=C/OC(=N)F)CN.Cl, barrier 208 ± 3 kJ/mol   ΔE = 66 ± 3 kJ/mol  (loss of hydrogen chloride)
* C=C(/C=C\Cl)CN.N=C(O)F, barrier 252 ± 3 kJ/mol   ΔE = 66 ± 3 kJ/mol
* NCC1=C[C@@H](Cl)O[C@H](F)NC1, barrier 281 ± 3 kJ/mol   ΔE = 0 ± 3 kJ/mol
* C=C(CN)CC(Cl)OC#N.F, barrier 282 ± 3 kJ/mol   ΔE = 82 ± 3 kJ/mol  (loss of hydrogen fluoride)
* N=C(F)O[C@@H](Cl)C[C@@H]1C[C@@H]1N, barrier 316 ± 3 kJ/mol   ΔE = 24 ± 3 kJ/mol
* C=C(CN)CC(O)Cl.N#CF, barrier 344 ± 3 kJ/mol   ΔE = 137 ± 3 kJ/mol
* C=C(CN)CC(=N)F.O=CCl, barrier 464 ± 3 kJ/mol   ΔE = 38 ± 3 kJ/mol


**OC1=COC(O)C=N1**
* O=C/C(O)=N\C=C/O, barrier 117 ± 2 kJ/mol   ΔE = -15 ± 2 kJ/mol  (ring opening)
* OC1=CN=C(O)CO1, barrier 179 ± 2 kJ/mol   ΔE = -43 ± 2 kJ/mol  ([1,5] hydrogen shift)
* O=C/C=N\C(O)C=O, barrier 193 ± 2 kJ/mol   ΔE = 36 ± 2 kJ/mol
* OC1=NC=COC1O, barrier 266 ± 3 kJ/mol   ΔE = -46 ± 2 kJ/mol  ([1,5] shift of a group)


**CP[C@@H]1C(Cl)=CCN[C@@H]1ON**
* C[PH]1(N)OC2NCC=C(Cl)C21, barrier 196 ± 3 kJ/mol   ΔE = -191 ± 3 kJ/mol


**CC1=C(C=O)C(C)(F)C1**
* C=C(C)/C(C=O)=C(\C)F, barrier 141 ± 3 kJ/mol   ΔE = -18 ± 3 kJ/mol  (ring opening)
* C=C1CC(C)(F)/C1=C/O, barrier 150 ± 3 kJ/mol   ΔE = 35 ± 3 kJ/mol  ([1,5] hydrogen shift)
* C=C1CC(C)=C1C=O.F, barrier 248 ± 3 kJ/mol   ΔE = 74 ± 3 kJ/mol  (loss of hydrogen fluoride)


**CC/C(=C\Cl)C(S)C=O**
* CC/C(=C\Cl)[C@@H]1S[C@@H]1O, barrier 159 ± 3 kJ/mol   ΔE = 12 ± 3 kJ/mol
* CC[C@@]1(CCl)S[C@@H]1C=O, barrier 210 ± 3 kJ/mol   ΔE = -28 ± 3 kJ/mol
* CC[C@@]1(CCl)S[C@H]1C=O, barrier 226 ± 3 kJ/mol   ΔE = -28 ± 3 kJ/mol
* CC/C=C/Cl.O=CC=S, barrier 229 ± 9 kJ/mol   ΔE = 105 ± 3 kJ/mol
* C/C=C1/[C@@H](S)[C@H](O)[C@@H]1Cl, barrier 254 ± 3 kJ/mol   ΔE = 37 ± 3 kJ/mol
* C/C=C1/[C@@H](S)[C@@H](O)[C@H]1Cl, barrier 257 ± 3 kJ/mol   ΔE = 35 ± 3 kJ/mol
* CCC(=C\Cl)/C(S)=C\O, barrier 285 ± 3 kJ/mol   ΔE = 5 ± 3 kJ/mol  ([1,3] hydrogen shift)
* C=O.CC/C(C=S)=C\Cl, barrier 300 ± 3 kJ/mol   ΔE = 92 ± 3 kJ/mol  (loss of formaldehyde)


**CC([SiH3])(Cl)CN**
* CC(CN)[SiH2]Cl, barrier 197 ± 2 kJ/mol   ΔE = -144 ± 2 kJ/mol
* C=C(C)Cl.N[SiH3], barrier 197 ± 2 kJ/mol   ΔE = 12 ± 2 kJ/mol
* C=C([SiH3])CN.Cl, barrier 206 ± 2 kJ/mol   ΔE = 83 ± 2 kJ/mol  (loss of hydrogen chloride)
* C/C([SiH3])=C\N.Cl, barrier 211 ± 2 kJ/mol   ΔE = 50 ± 2 kJ/mol  (loss of hydrogen chloride)
* CC1(Cl)CN[SiH2]1.[H][H], barrier 258 ± 2 kJ/mol   ΔE = 78 ± 2 kJ/mol  (loss of hydrogen)
* CC(=[SiH2])CN.Cl, barrier 275 ± 2 kJ/mol   ΔE = 163 ± 2 kJ/mol  (loss of hydrogen chloride)
* NCC([SiH3])CCl, barrier 284 ± 2 kJ/mol   ΔE = 12 ± 2 kJ/mol
* C=N.CC([SiH3])Cl, barrier 433 ± 2 kJ/mol   ΔE = 106 ± 2 kJ/mol


**COCCC(=O)NO**
* COCC/C(O)=N\O, barrier 204 ± 2 kJ/mol   ΔE = 35 ± 2 kJ/mol  ([1,3] hydrogen shift)
* COC/C=C(/O)NO, barrier 281 ± 2 kJ/mol   ΔE = 110 ± 2 kJ/mol  ([1,3] hydrogen shift)
* COC/C=C(/[O-])[NH2+]O, barrier 323 ± 2 kJ/mol   ΔE = 150 ± 2 kJ/mol  ([1,3] hydrogen shift)
* CCOC.O=C=NO, barrier 365 ± 2 kJ/mol   ΔE = 131 ± 2 kJ/mol


**C=C1[C@@H](S)[C@@H](C)P1C**
* C=CP(C)C(C)C=S, barrier 214 ± 2 kJ/mol   ΔE = 2 ± 2 kJ/mol
* C[C@@H]1[C@@H]2S[C@]2(C)P1C, barrier 222 ± 2 kJ/mol   ΔE = -26 ± 2 kJ/mol
* C=C(C=S)P(C)CC, barrier 283 ± 2 kJ/mol   ΔE = 0 ± 2 kJ/mol


**O=C(CCc1ccccc1)NO**
* O/N=C(/O)CCc1ccccc1, barrier 196 ± 4 kJ/mol   ΔE = 29 ± 4 kJ/mol  ([1,3] hydrogen shift)
* [O-]/C(=C\Cc1ccccc1)[NH2+]O, barrier 316 ± 4 kJ/mol   ΔE = 155 ± 4 kJ/mol  ([1,3] hydrogen shift)
* CCc1ccccc1.O=C=NO, barrier 351 ± 4 kJ/mol   ΔE = 132 ± 4 kJ/mol